Lowest calculated barriers found (gas phase, electronic energies; relative to separate molecules; machine-learned potential, ±0.6 kcal/mol)

Start: C=CC=C.NC(=O)CF

| product | barrier (kcal/mol) | reaction energy (kcal/mol) |
|---|---|---|
| C=CC(C)O/C(N)=C/F | 47 | +14 |
| C=CCCO/C(N)=C/F | 53 | +16 |
| C=CC(C)NC(=O)CF | 63 | -18 |
| C=C=CCOC(N)CF | 69 | +27 |
| C/C=C/CNC(=O)CF | 72 | -18 |